Retro-[2+2] cycloaddition: 12 computed examples (gas phase, no zero-point energy; products apart; closed-shell steps only)

barrier, reaction energy in kcal/mol
CC(C)(C)C1CSC1=O → C=CC(C)(C)C.O=C=S: 53 ± 1, 4 ± 1
CC[C@@H]1ON(CC)[C@H]1O → CC/N=C\O.CCC=O: 46 ± 2, -31 ± 1
CC1=N[C@@](C)(Cl)[C@]1(C)Cl → C/C(Cl)=C(/C)Cl.CC#N: 56 ± 2, 3 ± 1
N#CC1CSC1 → C=CC#N.C=S: 58 ± 2, 28 ± 1
COCC1OCN1C → C=NC.COCC=O: 40 ± 1, 2 ± 1
ClC12CP1CO2 → C=O.ClC1=PC1: 58 ± 2, 25 ± 1
CC[C@@H]1S[C@](N)(CCl)[C@]1(N)F → CC/C=C(/N)F.NC(=S)CCl: 68 ± 2, 19 ± 1
CC[C@@]1(C)CO[C@@]1(C)OC → C=C(C)CC.COC(C)=O: 56 ± 1, -12 ± 1
CC1(N)CC(=O)O1 → C=C=O.CC(N)=O: 42 ± 1, 17 ± 1
OC(F)(F)CC1CCN1 → C=C.N=CCC(O)(F)F: 58 ± 2, 11 ± 1
COCC1OCN1C → C/N=C/COC.C=O: 40 ± 1, 4 ± 1
CC(C)(C)C1CSC1=O → C=S.CC(C)(C)C=C=O: 61 ± 1, 47 ± 1